Computed reactions and their energies (gas phase, electronic energies; relative to separate molecules; from a machine-learned potential, ±0.03 eV)

reactant: CC1(Br)[S:3][C:4]1=O.O=[N:1][S:2]CBr
product: CC(Br)([S:3][N:1]=O)[C:4](=O)[S:2]CBr
bonds: broken N1–S2, S3–C4; formed N1–S3, S2–C4
reaction energy: -1.18 eV